Isomers, calculated energies in eV (gas phase, electronic energies; best shapes found; machine-learned potential)

CC(C)OC(O)=S  0.00
CC(O)CC(=O)S  0.04 ± 0.02
CC(O)CC(O)=S  0.21 ± 0.02
C[C@@H]1C[C@](O)(S)O1  0.94 ± 0.02
CC1C[C-](O)[SH+]O1  2.77 ± 0.02

CC(C)(O)CC#N  0.00
CC1(C)CC(=N)O1  0.53 ± 0.02
CC(C)(C)OC#N  0.61 ± 0.02
CC(C)(O)C=C=N  1.21 ± 0.02
CC1(C)C=C(N)O1  1.27 ± 0.02

C=C(Cl)CC(N)=S  0.00
C=C(N)C1(Cl)CS1  0.69 ± 0.02
C=C1CSC1(N)Cl  0.70 ± 0.02
N[C@@]12C[C@]1(Cl)CS2  1.09 ± 0.02
NC1=CC1(Cl)CS  1.70 ± 0.02
[NH2+]=C1CC1(Cl)C[S-]  2.86 ± 0.02

C/C=C/C=C\C(=O)OC  0.00
COC1=C[C@H]2O[C@H]2[C@H]1C  1.24 ± 0.02
CO[C@@]12C=C[C@@H](O1)[C@H]2C  2.11 ± 0.02

CCC(O)(F)CCl  0.00
CCC(F)(Cl)CO  0.33 ± 0.02
CC(F)(CO)CCl  0.34 ± 0.02

CCC(C)N(S)CBr  0.00
CC(CCBr)N(C)S  0.20 ± 0.02
CCC(CBr)N(C)S  0.27 ± 0.02
CC(CCBr)[NH+](C)[S-]  0.55 ± 0.03

BC1=CCOC1(C)CC  0.00
B/C(=C/C)OC(=C)CC  0.65 ± 0.03
B/C(=C\C)OC(=C)CC  0.75 ± 0.03
BC(=C=C)C(C)(O)CC  0.90 ± 0.03
BC(O)(C=C)C(=C)CC  0.91 ± 0.03
B[C@@]1(C=C)O[C@@]1(C)CC  1.12 ± 0.03
[BH2-]=C(C=C)/[O+]=C(/C)CC  1.93 ± 0.03

CS/C=N\[C]C=C(C)C  0.00
CSC1=N[C]CC1(C)C  0.45 ± 0.09
CSC1N=C=CC1(C)C  1.00 ± 0.09

[O-]/C(O)=C/CO  0.00
O=C(O)CC[O-]  0.29 ± 0.01
[O-]C1(O)CCO1  0.64 ± 0.01
O=C(O)C[CH-]O  1.86 ± 0.01

CC1CC(C(=O)O)=CO1  0.00
CC/C=C(\C=O)C(=O)O  0.30 ± 0.02
C=CC/C(=C\O)C(=O)O  0.50 ± 0.02
C/C=C\C(C=O)C(=O)O  0.51 ± 0.02
C=CCC(C=O)C(=O)O  0.54 ± 0.02